Computed reactions and their energies (gas phase, electronic energies; products apart; from a machine-learned potential, ±0.6 kcal/mol)

O=C1C[C@@:1]2([OH:2])[CH2:3][C@@:4]2([Cl:5])C1 → O=C1C[C:1](=[O:2])[C:4](=[CH2:3])C1.[ClH:5] (loss of hydrogen chloride): broken C1–C3, O2–H6, C4–Cl5; formed Cl5–H6; energy change -3.7 kcal/mol

O[C@:3]12[C@](Cl)(CC(=[O:1])[CH2:2]1)[CH2:4]2 → O[C:3]1=[CH:4]C1(Cl)CC([OH:1])=[CH2:2] (rearrangement): broken C2–C3, C4–H5; formed O1–H5; energy change 44.8 kcal/mol

O[C@@]12CC(=[O:1])[CH2:4][C@:3]1(Cl)[CH2:2]2 → OC1(CC([OH:1])=[CH2:4])[CH:2]=[C:3]1Cl (rearrangement): broken C2–H5, C3–C4; formed O1–H5; energy change 47.8 kcal/mol

O=C1C[C@]2(Cl)C[C@:2]2([OH:3])[CH2:1]1 → O=C(CC1(Cl)C[C:2]1=[O:3])[CH3:1] (rearrangement): broken C1–C2, O3–H4; formed C1–H4; energy change 21.7 kcal/mol


CC1=CCC(=[CH2:2])C1=C=[CH2:1] → CC1=CCC([CH3:2])=C1C#[CH:1] ([1,5] hydrogen shift): broken C1–H3; formed C2–H3; energy change -2.7 kcal/mol

C=[C:1]=C1C(C)=CCC1=[CH2:2] → C=[C:1]1C2=C(CC=C2C)[CH2:2]1 (ring closure (ring of 4)): formed C1–C2; energy change 11.2 kcal/mol